Calculated relative energies of isomers, kcal/mol (electronic energies, gas phase; best shapes found; from a machine-learned potential, ±0.2 kcal/mol)

COC1(C)CO1  0.0
COCC1CO1  9.7
CO[C]COC  49.1